Easiest computed reactions found for C#Cc1ccc(Cl)cc1, by partner (electronic energies, gas phase; relative to separate molecules)

ammonia: [CH-]=C([NH3+])c1ccc(Cl)cc1, barrier 38.9 ± 0.7 kcal/mol, ΔE +35.6 ± 0.7 kcal/mol
vinyl alcohol: C=C(CC=O)c1ccc(Cl)cc1, barrier 27.9 ± 0.8 kcal/mol, ΔE -44.1 ± 0.8 kcal/mol
2-methoxybutadiene: COC1=CCC=C(c2ccc(Cl)cc2)C1, barrier 26.1 ± 1.1 kcal/mol, ΔE -59.2 ± 1.1 kcal/mol
hydrogen bromide: C=C(Br)c1ccc(Cl)cc1, barrier 30.8 ± 0.8 kcal/mol, ΔE -31.0 ± 0.7 kcal/mol
hydrogen sulfide: C=C(S)c1ccc(Cl)cc1, barrier 45.4 ± 2.1 kcal/mol, ΔE -33.8 ± 0.7 kcal/mol
methyl vinyl ether: C#CC1=C[C@H]2C[C@H](OC)[C@@H]1C=C2Cl, barrier 36.9 ± 0.9 kcal/mol, ΔE +1.7 ± 0.9 kcal/mol
cyclopentadiene: Clc1ccc(C2=C[C@H]3C=C[C@@H]2C3)cc1, barrier 20.8 ± 1.0 kcal/mol, ΔE -33.9 ± 1.0 kcal/mol
methylborane: C=C(BC)c1ccc(Cl)cc1, barrier 0.5 ± 0.8 kcal/mol, ΔE -49.5 ± 0.8 kcal/mol